Computed reactions, easiest found (electronic energies, gas phase; reactants and products apart; closed-shell steps only; from a machine-learned potential)

Reactant: CNC(C)C(=O)SCF
Product: CC1C(=O)N1C.FCS
Reaction energy: 42.8 ± 0.6 kcal/mol
Barrier: 69.1 ± 0.6 kcal/mol


Reactant: NC1=C(C=O)CCP1
Product: N=C1PCC/C1=C/O
Reaction energy: 5.6 ± 0.6 kcal/mol
Barrier: 9.8 ± 0.6 kcal/mol

Reactant: NC1=C(C=O)CCP1
Product: N[C@@H]1P2CC[C@]12C=O
Reaction energy: 22.7 ± 0.6 kcal/mol
Barrier: 58.1 ± 2.1 kcal/mol

Reactant: NC1=C(C=O)CCP1
Product: NC1=PCCC1C=O
Reaction energy: 5.5 ± 0.6 kcal/mol
Barrier: 65.4 ± 0.6 kcal/mol

Reactant: NC1=C(C=O)CCP1
Product: N=C1[PH2+]CC/C1=C\[O-]
Reaction energy: 45.9 ± 0.6 kcal/mol
Barrier: 74.5 ± 0.6 kcal/mol

Reactant: NC1=C(C=O)CCP1
Product: C/C=C(/C=O)C(N)=P
Reaction energy: 21.2 ± 0.6 kcal/mol
Barrier: 83.9 ± 0.6 kcal/mol


Reactant: C=C1SC[C@@](S)(CCCl)[C@H]1O
Product: C=C[C@]1(S)CSC(=C)[C@@H]1O.Cl
Reaction energy: 18.9 ± 0.8 kcal/mol
Barrier: 61.6 ± 0.8 kcal/mol

Reactant: C=C1SC[C@@](S)(CCCl)[C@H]1O
Product: C/C(=C\O)SC/C(S)=C\CCl
Reaction energy: 16.9 ± 0.8 kcal/mol
Barrier: 66.3 ± 0.8 kcal/mol

Reactant: C=C1SC[C@@](S)(CCCl)[C@H]1O
Product: C=C(SC)C(O)C(=S)CCCl
Reaction energy: 17.3 ± 0.8 kcal/mol
Barrier: 76.9 ± 0.8 kcal/mol


Reactant: C=C1OCC(O)N=C1N
Product: C=C(OCC=O)C(=N)N
Reaction energy: 13.3 ± 0.6 kcal/mol
Barrier: 43.3 ± 0.6 kcal/mol

Reactant: C=C1OCC(O)N=C1N
Product: CC1=C(N)N=C(O)CO1
Reaction energy: -2.7 ± 0.6 kcal/mol
Barrier: 62.9 ± 0.6 kcal/mol

Reactant: C=C1OCC(O)N=C1N
Product: C=C1OCC=NC1=N.O
Reaction energy: 22.5 ± 0.6 kcal/mol
Barrier: 66.4 ± 0.7 kcal/mol

Reactant: C=C1OCC(O)N=C1N
Product: C[C@@]12OC[C@@H](N=C1N)O2
Reaction energy: -3.6 ± 0.6 kcal/mol
Barrier: 68.8 ± 0.6 kcal/mol

Reactant: C=C1OCC(O)N=C1N
Product: NC1=C(CO)OCC=N1
Reaction energy: 15.7 ± 0.6 kcal/mol
Barrier: 75.0 ± 0.7 kcal/mol

Reactant: C=C1OCC(O)N=C1N
Product: C=C(OC)/C(N)=N\C=O
Reaction energy: 7.0 ± 0.6 kcal/mol
Barrier: 95.6 ± 0.6 kcal/mol

Reactant: C=C1OCC(O)N=C1N
Product: C=COCC(O)N=C=N
Reaction energy: 22.7 ± 0.6 kcal/mol
Barrier: 95.8 ± 0.7 kcal/mol


Reactant: CCC(C)(N)C(C)(C)C=O
Product: C=C(N)CC.CC(C)=CO
Reaction energy: 24.9 ± 0.7 kcal/mol
Barrier: 45.3 ± 0.7 kcal/mol

Reactant: CCC(C)(N)C(C)(C)C=O
Product: C/C=C(\C)C(C)(C)C=O.N
Reaction energy: 13.8 ± 0.7 kcal/mol
Barrier: 71.4 ± 0.7 kcal/mol

Reactant: CCC(C)(N)C(C)(C)C=O
Product: C=C(CC)C(C)(C)C=O.N
Reaction energy: 14.3 ± 0.7 kcal/mol
Barrier: 75.4 ± 0.7 kcal/mol

Reactant: CCC(C)(N)C(C)(C)C=O
Product: C=C(C)C(C)(N)CC.C=O
Reaction energy: 30.4 ± 0.7 kcal/mol
Barrier: 78.3 ± 0.7 kcal/mol

Reactant: CCC(C)(N)C(C)(C)C=O
Product: CC.CC(=N)C(C)(C)C=O
Reaction energy: 13.1 ± 0.7 kcal/mol
Barrier: 101.3 ± 0.7 kcal/mol


Reactant: FC(F)C1C=CCC1.[CH2-][S+](C)C
Product: [CH2-][S+](C)CC1CCC(C(F)F)C1
Reaction energy: -21.7 ± 0.8 kcal/mol
Barrier: 28.9 ± 0.8 kcal/mol

Reactant: FC(F)C1C=CCC1.[CH2-][S+](C)C
Product: [CH2-][S+](C)CC1CCCC1C(F)F
Reaction energy: -21.8 ± 0.8 kcal/mol
Barrier: 32.5 ± 0.8 kcal/mol


Reactant: C/C=C/C(N)(N)C(=S)CN
Product: C/C=C/[C@@]1(N)N[C@@]1(S)CN
Reaction energy: 11.5 ± 0.7 kcal/mol
Barrier: 53.0 ± 0.7 kcal/mol

Reactant: C/C=C/C(N)(N)C(=S)CN
Product: C/C=[C-]/C(N)([NH3+])C(=S)CN
Reaction energy: 63.9 ± 0.7 kcal/mol
Barrier: 68.2 ± 0.7 kcal/mol


Reactant: O=C=CC1NO1.OCCC=C=S
Product: O=C1[C@@H](CCO)C(=S)[C@@H]1[C@@H]1NO1
Reaction energy: -28.4 ± 0.8 kcal/mol
Barrier: 19.3 ± 0.9 kcal/mol

Reactant: O=C=CC1NO1.OCCC=C=S
Product: OCCCC(=S)OC#CC1NO1
Reaction energy: 7.8 ± 0.8 kcal/mol
Barrier: 44.9 ± 0.8 kcal/mol


Reactant: CC[C@@](C)(F)CN1O[C@@H]1C
Product: CCC(C)(F)CNC(C)=O
Reaction energy: -69.2 ± 0.7 kcal/mol
Barrier: 40.4 ± 2.1 kcal/mol

Reactant: CC[C@@](C)(F)CN1O[C@@H]1C
Product: CC[C@@](C)(F)/C=N/[C@@H](C)O
Reaction energy: -43.5 ± 0.7 kcal/mol
Barrier: 49.9 ± 0.7 kcal/mol

Reactant: CC[C@@](C)(F)CN1O[C@@H]1C
Product: C=C(F)CC.C=NC(C)O
Reaction energy: -14.2 ± 0.7 kcal/mol
Barrier: 55.8 ± 0.8 kcal/mol

Reactant: CC[C@@](C)(F)CN1O[C@@H]1C
Product: CC[C@@](C)(F)/C=N\[C@@H](C)O
Reaction energy: -38.4 ± 0.7 kcal/mol
Barrier: 55.9 ± 0.7 kcal/mol

Reactant: CC[C@@](C)(F)CN1O[C@@H]1C
Product: C=CN(O)CC(C)(F)CC
Reaction energy: -2.1 ± 0.7 kcal/mol
Barrier: 68.9 ± 0.7 kcal/mol


Reactant: CC1=NC(C)(C)OCO1
Product: C=O.CC(=O)N=C(C)C
Reaction energy: 21.9 ± 0.6 kcal/mol
Barrier: 33.3 ± 0.6 kcal/mol

Reactant: CC1=NC(C)(C)OCO1
Product: C=C1NC(C)(C)OCO1
Reaction energy: 16.8 ± 0.6 kcal/mol
Barrier: 68.8 ± 0.6 kcal/mol


Reactant: NCC1[BH-]2[SH+]C2OC1O
Product: NC[C@@H]1B(S)CO[C@@H]1O
Reaction energy: -27.5 ± 0.6 kcal/mol
Barrier: 11.4 ± 0.6 kcal/mol

Reactant: NCC1[BH-]2[SH+]C2OC1O
Product: NC[C@@H]1[BH2-][S+]=CO[C@@H]1O
Reaction energy: 0.8 ± 0.7 kcal/mol
Barrier: 33.2 ± 0.6 kcal/mol

Reactant: NCC1[BH-]2[SH+]C2OC1O
Product: NCC(C=O)[BH-]1[SH+]C1O
Reaction energy: 4.8 ± 0.6 kcal/mol
Barrier: 48.0 ± 0.6 kcal/mol


Reactant: BC1CC(=O)N(N=C=S)C1
Product: O=C1CC2[BH2-]N(C#[S+])N1C2
Reaction energy: 6.3 ± 0.7 kcal/mol
Barrier: 12.4 ± 0.7 kcal/mol

Reactant: BC1CC(=O)N(N=C=S)C1
Product: BC1CN=C(OSC#N)C1
Reaction energy: 11.6 ± 0.7 kcal/mol
Barrier: 45.6 ± 0.7 kcal/mol

Reactant: BC1CC(=O)N(N=C=S)C1
Product: [BH2-]=C1CC(=O)[NH+](N=C=S)C1
Reaction energy: 49.6 ± 0.7 kcal/mol
Barrier: 62.4 ± 0.7 kcal/mol

Reactant: BC1CC(=O)N(N=C=S)C1
Product: OC1=[N+](N=C=S)C[C@@H]2[BH2-][C@H]12
Reaction energy: 19.1 ± 0.7 kcal/mol
Barrier: 78.4 ± 0.7 kcal/mol

Reactant: BC1CC(=O)N(N=C=S)C1
Product: BC(/C=N/N=C=S)CC=O
Reaction energy: 23.8 ± 0.7 kcal/mol
Barrier: 86.3 ± 0.7 kcal/mol